Retro-[2+1] cycloaddition, calculated barrier and reaction energy (electronic energies, gas phase; products apart; machine-learned potential)

(barrier, reaction energy; kcal/mol)
- C/N=C1/CC1N=O → C=CN=O.[C-]#[N+]C: 21.0 ± 0.5, 2.5 ± 0.5
- O=C1[C@@H](F)[C@@]1(O)[SiH3] → O/C([SiH3])=C\F.[C-]#[O+]: 21.2 ± 2.1, -26.6 ± 0.5
- C=C(C=O)C1(Cl)SC1=O → C=C(C=O)C(=S)Cl.[C-]#[O+]: 24.5 ± 0.7, -5.6 ± 0.6
- CC(C)/N=C1/CN1 → C=N.[C-]#[N+]C(C)C: 31.1 ± 0.5, 2.4 ± 0.5
- C=C(S)[C@@H]1C(=O)[C@H]1CBr → C=C(S)/C=C/CBr.[C-]#[O+]: 36.1 ± 2.1, -20.1 ± 0.6
- NCN1CC12CC2=O → C=C1CN1CN.[C-]#[O+]: 44.4 ± 2.1, -16.9 ± 0.6